Calculated relative energies of isomers, eV (gas phase, no zero-point energy; best shapes found; from a machine-learned potential, ±0.03 eV)

N#C[C@@]1(N)O[C@H](N)SC1=S < N#CC(N)(O)C(=S)SC=N < N#CC1(N)ONCSC1=S < N#CC(=N)C(=S)SCNO < N=C=C(N)C(=S)SCN=O
0.00, 0.70, 1.92, 2.14, 3.27

C/C=N\C(O)=N\C(C)=S < C/C=N\C(O)=N/C(C)=S < C/C=N\C1(O)N=C(C)S1
0.00, 0.18, 0.77